Calculated start, saddle point and product (gas phase, electronic energies; from a machine-learned potential, ±0.5 kcal/mol)

COCPC1CC1 → C=PC1CC1.CO (loss of methanol)

18
reactant, positions in Å
P -1.048 -0.523 -0.638
C -0.665 1.271 -0.917
C 0.535 -1.057 0.061
C 1.535 -1.678 -0.885
C 0.833 -2.533 0.122
O -0.009 1.959 0.128
C -0.883 2.368 1.156
H -1.773 -0.380 0.566
H -1.593 1.783 -1.197
H 0.006 1.308 -1.776
H 0.952 -0.446 0.851
H 1.248 -1.786 -1.920
H 2.575 -1.443 -0.719
H 1.397 -2.888 0.971
H 0.076 -3.214 -0.242
H -0.288 2.927 1.872
H -1.673 3.014 0.761
H -1.345 1.517 1.663

18
transition state, 54.0 kcal/mol above the reactant
P -0.835 -0.661 -0.197
C -0.543 1.093 -0.603
C 0.906 -1.223 -0.061
C 1.574 -1.875 -1.252
C 1.123 -2.716 -0.098
O -0.541 1.721 0.871
C -1.660 2.593 1.134
H -0.769 0.673 1.194
H -1.363 1.603 -1.101
H 0.423 1.384 -1.004
H 1.571 -0.685 0.604
H 1.001 -1.931 -2.167
H 2.636 -1.722 -1.380
H 1.875 -3.131 0.556
H 0.249 -3.336 -0.241
H -1.618 2.870 2.182
H -1.557 3.473 0.508
H -2.590 2.070 0.913

18
product, 9.7 kcal/mol relative to the reactant
P -1.018 -0.266 -1.611
C -1.038 1.393 -1.691
C 0.687 -0.629 -1.120
C 1.249 -1.995 -1.453
C 0.886 -1.681 -0.043
O 0.191 1.213 1.684
C -0.982 1.357 2.463
H -0.063 0.834 0.840
H -1.960 1.897 -1.954
H -0.176 2.025 -1.514
H 1.391 0.194 -1.124
H 0.609 -2.673 -1.999
H 2.293 -2.041 -1.719
H 1.667 -1.495 0.675
H -0.003 -2.147 0.361
H -1.426 0.390 2.710
H -0.692 1.849 3.388
H -1.730 1.974 1.961

Changing bonds at start, saddle and product (Å; atoms numbered as listed): P1–H8 1.41, 1.93, 2.85; C2–O6 1.41, 1.60, 3.60; O6–H8 2.96, 1.12, 0.96